Lowest calculated barriers found (electronic energies, gas phase; products apart)

{"reactant": "NP/C(Cl)=N\\CS", "reactions_kcal_mol": [{"product": "NP/C(Cl)=[NH+]\\C[S-]", "barrier": 34.6, "reaction_energy": 25.2, "error": 0.5, "type": "[1,3] hydrogen shift"}]}

{"reactant": "C=C1C[SiH2]C(=S)C2=CCP12", "reactions_kcal_mol": [{"product": "C=CC1=PC(=C)C[SiH2]C1=S", "barrier": 16.5, "reaction_energy": -3.9, "error": 0.7, "type": "ring opening"}, {"product": "C1=CC/P=C2\\C[SiH2]C=1SC2", "barrier": 28.1, "reaction_energy": 18.8, "error": 0.7, "type": "[3,3] sigmatropic shift"}, {"product": "C=C1C[SiH]2SC2=C2CCP12", "barrier": 45.5, "reaction_energy": 8.3, "error": 0.7}]}

{"reactant": "CN1CC2ON2C1", "reactions_kcal_mol": [{"product": "CN(C=N)CC=O", "barrier": 36.6, "reaction_energy": -46.8, "error": 0.5}, {"product": "CN1CC=[N+]([O-])C1", "barrier": 47.8, "reaction_energy": -5.3, "error": 2.1, "type": "ring opening"}, {"product": "CN1CN(C=O)C1", "barrier": 48.5, "reaction_energy": -33.3, "error": 2.1}, {"product": "CN1C=NC(O)C1", "barrier": 50.2, "reaction_energy": -53.5, "error": 2.1}]}

{"reactant": "CCP(C)[C@@H](C)[C@@](N)(O)OC", "reactions_kcal_mol": [{"product": "CCP(C)C(C)C(N)=O.CO", "barrier": 35.5, "reaction_energy": -1.8, "error": 0.8, "type": "loss of methanol"}, {"product": "CCP(C)C(C)C(=O)OC.N", "barrier": 35.8, "reaction_energy": -6.2, "error": 0.8, "type": "loss of ammonia"}, {"product": "CCP(C)C(C)C(=N)OC.O", "barrier": 46.2, "reaction_energy": 6.4, "error": 0.8, "type": "loss of water"}, {"product": "CCP(C)C(C)C(=N)O.CO", "barrier": 54.9, "reaction_energy": 10.4, "error": 0.8, "type": "loss of methanol"}, {"product": "CCP(C)/C(C)=C(\\N)OC.O", "barrier": 56.0, "reaction_energy": 17.8, "error": 0.8, "type": "loss of water"}, {"product": "CCP(C)CC.COC(=N)O", "barrier": 97.7, "reaction_energy": 8.9, "error": 0.8}]}

{"reactant": "CCC1(F)N(C)N1PCN", "reactions_kcal_mol": [{"product": "C=NC(F)(CC)NPCN", "barrier": 43.2, "reaction_energy": -34.2, "error": 0.7}, {"product": "CCC(F)(/N=P/CN)NC", "barrier": 46.5, "reaction_energy": -31.1, "error": 0.7}, {"product": "CC/C(=N\\PCN)N(C)F", "barrier": 66.0, "reaction_energy": 10.2, "error": 2.2}]}

{"reactant": "C=C([SiH-]C)C(C)=[OH+]", "reactions_kcal_mol": [{"product": "C/[SiH]=C(\\C)C(C)=O", "barrier": 11.1, "reaction_energy": -38.2, "error": 2.1, "type": "[1,4] hydrogen shift"}, {"product": "C=C(O)C(=C)[SiH2]C", "barrier": 15.4, "reaction_energy": -40.7, "error": 2.1, "type": "[1,4] hydrogen shift"}, {"product": "C=[SiH]/C(C)=C(\\C)O", "barrier": 33.7, "reaction_energy": -25.5, "error": 2.1, "type": "[1,4] hydrogen shift"}]}